Lowest calculated barriers found (gas phase, electronic energies; products apart; closed-shell steps only)

{"reactant": "C=C=C(CO)[SiH](C)CCl", "reactions_kcal_mol": [{"product": "C=O.CC#C[SiH](C)CCl", "barrier": 39.3, "reaction_energy": 12.2, "error": 0.7, "type": "loss of formaldehyde"}, {"product": "C=C=C=C.C[SiH](O)CCl", "barrier": 45.6, "reaction_energy": 0.2, "error": 0.6}, {"product": "C=C=C(CO)C[SiH](C)Cl", "barrier": 52.2, "reaction_energy": -31.4, "error": 0.7}, {"product": "C=C=C(CO)[Si](C)(C)Cl", "barrier": 55.8, "reaction_energy": -45.0, "error": 0.6}, {"product": "C=C[C@]1([Si@@H](C)CCl)CO1", "barrier": 72.6, "reaction_energy": 5.7, "error": 0.7}, {"product": "C=C[C@]1([Si@H](C)CCl)CO1", "barrier": 73.7, "reaction_energy": 5.1, "error": 0.7}, {"product": "C=C=C(CO)[Si](=C)C.Cl", "barrier": 79.5, "reaction_energy": 35.7, "error": 2.1, "type": "loss of hydrogen chloride"}, {"product": "C[SiH](CCl)C1=CCOC1", "barrier": 90.3, "reaction_energy": -17.9, "error": 0.6}]}
{"reactant": "C=NO[C@]1(NC)[C@H]2C[C@H]21", "reactions_kcal_mol": [{"product": "C=NO/C(=N\\C)C1CC1", "barrier": 37.4, "reaction_energy": -27.3, "error": 0.6}]}
{"reactant": "C=CCN(CC)C(F)F", "reactions_kcal_mol": [{"product": "C/C=N/C(F)F.C=CC", "barrier": 54.5, "reaction_energy": 12.1, "error": 0.6, "type": "loss of propene"}, {"product": "C=CC.CCN=C(F)F", "barrier": 64.5, "reaction_energy": 14.2, "error": 0.6, "type": "loss of propene"}, {"product": "C=[C-]C[NH+](CC)C(F)F", "barrier": 79.9, "reaction_energy": 79.0, "error": 0.6, "type": "[1,3] hydrogen shift"}, {"product": "CC1CCN(C(F)F)C1", "barrier": 93.5, "reaction_energy": -18.6, "error": 0.7}, {"product": "CCN1CCCC1(F)F", "barrier": 108.6, "reaction_energy": -23.6, "error": 0.7}]}
{"reactant": "CCC(C)(CC)C(=S)C(C)=S", "reactions_kcal_mol": [{"product": "C=C1SC1(S)C(C)(CC)CC", "barrier": 43.0, "reaction_energy": 13.6, "error": 0.8}, {"product": "C=C.CC/C(C)=C(/S)C(C)=S", "barrier": 47.9, "reaction_energy": 25.8, "error": 0.8, "type": "loss of ethylene"}, {"product": "C/C=C(\\C)CC.CC(S)=C=S", "barrier": 50.4, "reaction_energy": 31.1, "error": 0.8}, {"product": "C=C(CC)CC.CC(S)=C=S", "barrier": 51.0, "reaction_energy": 32.3, "error": 0.8}, {"product": "C=C(S)C(=S)C(C)(CC)CC", "barrier": 58.2, "reaction_energy": 6.1, "error": 0.8, "type": "[1,3] hydrogen shift"}, {"product": "CCC1(C)CCS/C1=C(/C)S", "barrier": 65.3, "reaction_energy": -15.3, "error": 1.0}, {"product": "CCC1(C)CCSC(C)=C1S", "barrier": 69.0, "reaction_energy": -17.1, "error": 2.1}]}
{"reactant": "C[C@]1(O)C[C@]1(Cl)N=O", "reactions_kcal_mol": [{"product": "CC1(O)CC(Cl)=NO1", "barrier": 19.8, "reaction_energy": -41.4, "error": 2.1, "type": "[1,3] shift of a group"}, {"product": "CC(=O)CC#[N+][O-].Cl", "barrier": 23.4, "reaction_energy": -10.3, "error": 0.7, "type": "loss of hydrogen chloride"}]}
{"reactant": "C=NCNC(O)C(C)=N", "reactions_kcal_mol": [{"product": "C=NCN.CC(=N)C=O", "barrier": 46.2, "reaction_energy": 14.6, "error": 0.6}, {"product": "C=N.C=NC(O)C(C)=N", "barrier": 56.5, "reaction_energy": 17.4, "error": 0.6}, {"product": "C=NC/N=C/C(C)=N.O", "barrier": 59.5, "reaction_energy": 12.7, "error": 0.6, "type": "loss of water"}, {"product": "C=NC/N=C\\C(C)=N.O", "barrier": 64.1, "reaction_energy": 17.7, "error": 0.6, "type": "loss of water"}, {"product": "C=NCNC=O.CC=N", "barrier": 80.7, "reaction_energy": 3.9, "error": 0.6}]}
{"reactant": "COSCC[C@H]1C[C@@H]1C", "reactions_kcal_mol": [{"product": "CO.C[C@H]1C[C@@H]1CC=S", "barrier": 56.6, "reaction_energy": 6.8, "error": 0.6, "type": "loss of methanol"}, {"product": "C/C=C(/C)CCSOC", "barrier": 78.7, "reaction_energy": -8.0, "error": 2.1}, {"product": "C=CC(C)CCSOC", "barrier": 80.8, "reaction_energy": -4.4, "error": 2.1}, {"product": "COSC/C=C/C(C)C", "barrier": 81.1, "reaction_energy": -7.0, "error": 2.1}]}
{"reactant": "C/C=C(\\BO)C(=O)OCCO", "reactions_kcal_mol": [{"product": "C/C=C(\\BO)C1(O)OCCO1", "barrier": 45.9, "reaction_energy": 11.9, "error": 0.8}, {"product": "CC(OCCO)C(BO)=C=O", "barrier": 50.8, "reaction_energy": 17.6, "error": 0.8}, {"product": "C/C=C(\\BO)C(=O)O.C=CO", "barrier": 64.3, "reaction_energy": 11.1, "error": 0.8}, {"product": "C/C=C(\\BO)C(=O)OC.C=O", "barrier": 95.2, "reaction_energy": 20.5, "error": 0.8, "type": "loss of formaldehyde"}]}